[1,4] hydrogen shift: 10 computed examples (electronic energies, gas phase; closed-shell steps only)

barrier, reaction energy in kcal/mol
CC1=NN(CP)C(S)N1 → C[C@@H]1N=[N+](CP)[C@@H]([S-])N1: 42.2 ± 0.7, +30.2 ± 0.6
CC1=NN(CP)C(S)N1 → CC1=[NH+]C([S-])N(CP)N1: 39.8 ± 0.6, +23.1 ± 0.6
C=C1CNC(C=N)O1 → CC1=[O+][C-](C=N)NC1: 76.9 ± 0.6, +35.6 ± 2.1
CC(=O)C1=NCCC1(C)O → C=C([O-])C1=[NH+]CCC1(C)O: 50.4 ± 0.7, +29.3 ± 0.7
C=C1OC[BH-]2[NH2+]C21C → CC1=[O+]C[BH-]2NC21C: 75.5 ± 0.7, +3.9 ± 0.6
CN=C=C(C)C(C)N=O → C=C(C#[N+]C)C(C)N[O-]: 51.4 ± 2.1, +29.0 ± 2.1
CC1(F)C=CCNC1=S → CC1(F)C=C[CH-][NH+]=C1S: 64.3 ± 0.7, +18.2 ± 0.6
CSC(O)N=C=C=CCCl → CS/C(O)=N/[C]/C=C/CCl: 48.0 ± 0.8, +6.9 ± 0.7
O=C(O)C1=NCC1 → O=C([O-])C1=[NH+]CC1: 26.5 ± 0.5, +19.5 ± 0.5
CCC1=CCN=C=C1 → CCC1=CC=N[C]C1: 64.3 ± 2.1, +11.0 ± 0.6